Calculated relative energies of isomers, kJ/mol (gas phase, no zero-point energy; best shapes found; ±2 kJ/mol)

| isomer | energy |
|---|---|
| C=C(F)C(C)(CC)CP | 0 |
| CC/C(=C/P)CCCF | 3 |
| CC[C@@]1(CP)CC[C@@H]1F | 9 |

---

| isomer | energy |
|---|---|
| C[C@@H]1NC=NC[C@@H]1O | 0 |
| CC(O)/C=C/N=C\N | 58 |
| C=CC(O)C/N=C\N | 69 |
| C[C@@H]1O[C@H]1C/N=C\N | 105 |